Calculated reactions, lowest barriers found (gas phase, no zero-point energy; relative to separate molecules; from a machine-learned potential)

{
 "reactant": "C=[N+](C)[O-].CCF",
 "reactions_kj_mol": [
  {
   "product": "CN(O)CCCF",
   "reaction_energy": -79,
   "barrier": 187,
   "error": 2,
   "type": "addition"
  },
  {
   "product": "CC(F)CN(C)O",
   "reaction_energy": -92,
   "barrier": 200,
   "error": 2,
   "type": "addition"
  }
 ]
}

---

{
 "reactant": "C=[N+](C)[O-].N#Cc1ccc(CF)cc1",
 "reactions_kj_mol": [
  {
   "product": "CN1C[C@H]2C=C(C#N)C=C[C@@]2(CF)O1",
   "reaction_energy": 4,
   "barrier": 97,
   "error": 4,
   "type": "cycloaddition"
  },
  {
   "product": "CN(O)CC(F)c1ccc(C#N)cc1",
   "reaction_energy": -97,
   "barrier": 166,
   "error": 4,
   "type": "addition"
  }
 ]
}